Loss of ethylene: 6 computed examples (gas phase, electronic energies; products apart; closed-shell steps only; from a machine-learned potential)

reaction energy, barrier in kcal/mol
- CCOC(=O)C(C)C=S → C=C.CC(C=S)C(=O)O: 18.7 ± 0.6, 53.2 ± 0.6
- CCOC1(N)CC1 → C=C.NC1(O)CC1: 18.5 ± 0.5, 71.9 ± 0.5
- CC[C@]1(Br)N=N[C@H]1SC → C=C.CSC1NN=C1Br: 32.1 ± 0.6, 56.2 ± 0.6
- CCCN(CO)C(C)=O → C=C.CC(=O)N(C)CO: 27.9 ± 0.6, 86.7 ± 2.1
- CCO[C@H](C)[C@@](C)(F)[SiH3] → C=C.C[C@@H](O)[C@@](C)(F)[SiH3]: 17.1 ± 0.6, 72.1 ± 0.6
- CCOC(N)(F)CN → C=C.NCC(N)(O)F: 15.4 ± 0.6, 70.0 ± 0.6